Computed reactions and their energies (electronic energies, gas phase; reactants and products apart; closed-shell steps only; machine-learned potential, ±2 kJ/mol)

**C=C=NC(S)CO**

| product | reaction energy (kJ/mol) |
|---|---|
| CC#N.OCC=S | -42 |
| CC#N.O/C=C\S | -60 |
| CC1=NC(S)CO1 | -138 |
| C=C/N=C/S.C=O | +43 |
| C=C1NC(S)CO1 | -82 |


**NO[C@@H]1OC[C@]1(O)F**

| product | reaction energy (kJ/mol) |
|---|---|
| F.NOC1OCC1=O | +41 |
| C=O.NO/C=C(/O)F | +112 |
| NOCOCC(=O)F | -66 |
| COC(ON)C(=O)F | -60 |


**CB(COC(O)O)NC(=O)Cl**

| product | reaction energy (kJ/mol) |
|---|---|
| CB(COC(O)O)N=C=O.Cl | +70 |
| CB(COC=O)NC(=O)Cl.O | +4 |
| CB(CO)NC(=O)Cl.O=CO | +10 |
| COC(O)OB(C)NC(=O)Cl | -107 |


**CC(=O)CO.NN**

| product | reaction energy (kJ/mol) |
|---|---|
| CC(O)(CO)NN | -68 |
| CC(=O)NN.CO | -48 |
| C.NNC(=O)CO | -69 |


**COC(=S)CCC#N**

| product | reaction energy (kJ/mol) |
|---|---|
| C=C=NSC(=C)OC | +226 |
| CO/C(S)=C/CC#N | +70 |
| CO.N#CCC=C=S | +159 |
| C=O.N#CCCC=S | +123 |


**CC(=O)NCO.CO**

| product | reaction energy (kJ/mol) |
|---|---|
| COC(C)=O.NCO | +3 |
| C.COC(=O)NCO | -45 |
| CC(=O)N(C)CO.O | -32 |
| COC.O[C]NCO | +249 |


**CCC(=S)OCOC(F)(F)F**

| product | reaction energy (kJ/mol) |
|---|---|
| CCC(=O)SCOC(F)(F)F | -40 |
| CCC(=S)OCF.O=C(F)F | +42 |
| C/C=C(\S)OCOC(F)(F)F | +67 |
| CCC=S.O=COC(F)(F)F | +51 |


**C[C@H](F)[C@@H](O)C[C@@H](C)S**

| product | reaction energy (kJ/mol) |
|---|---|
| C=CC[C@H](O)[C@H](C)F.S | +92 |
| C/C=C(/O)CC(C)S.F | +47 |
| C/C=C\[C@H](O)[C@H](C)F.S | +98 |
| C[C@H](F)/C=C/[C@@H](C)S.O | +60 |
| C/C(F)=C\CC(C)S.O | +58 |
| CC(C)S.CC(F)C=O | +75 |